Calculated barriers for different R in [R]CSSCC(F)F (electronic energies, gas phase; products apart; closed-shell steps only; lowest routes found)

R = propargyl: C#CCCSSCC(F)F → C#CCC=S.FC(F)CS

| R | barrier (kcal/mol) | reaction energy (kcal/mol) |
|---|---|---|
| propargyl | 73.7 ± 0.7 | 29.0 ± 0.7 |
| dimethylamino | 73.9 ± 2.1 | 8.2 ± 0.7 |
| methylthio | 71.6 ± 0.6 | 17.2 ± 0.6 |
| methoxy | 74.0 ± 2.1 | 11.6 ± 0.6 |
| H | 72.6 ± 0.5 | 31.6 ± 0.5 |
| formyl | 61.3 ± 0.6 | 27.6 ± 0.6 |
| dihydroxyboryl | 69.2 ± 0.7 | 31.5 ± 0.7 |